Computed reactions, easiest found (gas phase, electronic energies; products apart; closed-shell steps only)

C/C=C(\C)C(Cl)OBN
→ C[C@@H]1[C@H](Cl)OB(N)[C@H]1C: barrier 55.8 ± 0.7 kcal/mol, ΔE -24.4 ± 0.6 kcal/mol
→ CC[C@@]1(C)NBO[C@H]1Cl: barrier 76.2 ± 0.6 kcal/mol, ΔE -8.8 ± 0.7 kcal/mol

* * *

C=C1SCNC2CC=C12
→ C=CC1=CNCSC1=C: barrier 22.7 ± 0.6 kcal/mol, ΔE -16.4 ± 0.6 kcal/mol
→ C=NC1CC=C1C(=C)S: barrier 44.0 ± 0.6 kcal/mol, ΔE 11.8 ± 0.6 kcal/mol
→ C=NC1CC=C1C(C)=S: barrier 54.4 ± 0.6 kcal/mol, ΔE 6.3 ± 0.6 kcal/mol
→ C=C=C1C=CC1NCS: barrier 79.6 ± 0.6 kcal/mol, ΔE 32.3 ± 0.6 kcal/mol
→ C=C1/C=C/C/C=N\CS1: barrier 103.4 ± 0.6 kcal/mol, ΔE 7.7 ± 0.6 kcal/mol

* * *

N#CC(N)CN
→ N=CCN.[C-]#[NH+]: barrier 52.8 ± 0.5 kcal/mol, ΔE 40.5 ± 0.4 kcal/mol
→ C=N.N=C=CN: barrier 62.2 ± 0.4 kcal/mol, ΔE 54.3 ± 0.4 kcal/mol
→ N#C[C-](N)C[NH3+]: barrier 63.5 ± 0.5 kcal/mol, ΔE 51.0 ± 0.5 kcal/mol
→ N=C1NCC1N: barrier 89.8 ± 0.4 kcal/mol, ΔE 15.4 ± 0.4 kcal/mol
→ C=N.N#CCN: barrier 104.5 ± 0.5 kcal/mol, ΔE 25.5 ± 0.4 kcal/mol

* * *

CO[C@@]1(C)CN(CO)[C@H]1C
→ C=O.CO[C@@]1(C)CN[C@H]1C: barrier 40.7 ± 0.7 kcal/mol, ΔE 19.8 ± 0.7 kcal/mol
→ C/C=N/CO.C=C(C)OC: barrier 68.9 ± 2.1 kcal/mol, ΔE 7.7 ± 0.7 kcal/mol
→ C/C=N\CO.C=C(C)OC: barrier 69.2 ± 2.1 kcal/mol, ΔE 10.5 ± 0.7 kcal/mol
→ C/C=C(/C)OC.C=NCO: barrier 69.3 ± 2.1 kcal/mol, ΔE 16.8 ± 0.7 kcal/mol

* * *

CCOC(N)OOC
→ CCOC(N)=O.CO: barrier 43.9 ± 2.1 kcal/mol, ΔE -74.1 ± 0.6 kcal/mol
→ CCOC=N.COO: barrier 53.5 ± 0.6 kcal/mol, ΔE 13.8 ± 0.6 kcal/mol
→ CCO.COOC=N: barrier 57.1 ± 0.6 kcal/mol, ΔE 16.1 ± 0.6 kcal/mol
→ CCOC(N)OCO: barrier 65.9 ± 0.6 kcal/mol, ΔE -61.0 ± 0.6 kcal/mol
→ C=C.COOC(N)O: barrier 70.8 ± 0.6 kcal/mol, ΔE 17.7 ± 0.6 kcal/mol

* * *

O=C=C=C(O)CCCCl
→ O=C=CC(=O)CCCCl: barrier 33.1 ± 0.7 kcal/mol, ΔE -18.8 ± 0.6 kcal/mol
→ O=C(C#CO)CCCCl: barrier 54.3 ± 0.7 kcal/mol, ΔE 16.8 ± 0.6 kcal/mol
→ C=CCC(O)=C=C=O.Cl: barrier 63.8 ± 0.6 kcal/mol, ΔE 19.8 ± 0.6 kcal/mol
→ C=CCCl.O=CC#CO: barrier 72.7 ± 0.6 kcal/mol, ΔE 49.8 ± 0.6 kcal/mol
→ O.O=C=C=C=CCCCl: barrier 80.8 ± 0.6 kcal/mol, ΔE 31.4 ± 0.6 kcal/mol
→ CCCCl.O=C=C=C=O: barrier 81.8 ± 0.6 kcal/mol, ΔE -2.4 ± 0.6 kcal/mol